Calculated reactions (electronic energies, gas phase; products apart; closed-shell steps only)

reactant: CO[B:1](C#N)[CH:2]([OH:3])[O:4]C
product: CO[B-:1](C#N)([CH:2]=[O:3])[OH+:4]C
bonds: broken C2-O4, O3-H5; formed B1-O4, O4-H5
reaction energy: -3 ± 3 kJ/mol
barrier: 197 ± 3 kJ/mol

reactant: COC([B:1](C#[N:2])OC)[OH:3]
product: COC1[B-:1](C#[NH+:2])(OC)[O:3]1
bonds: broken O3-H4; formed B1-O3, N2-H4
reaction energy: +141 ± 3 kJ/mol
barrier: 285 ± 3 kJ/mol

reactant: OC[CH2:1][N:2]1C(F)SCC[NH:3]1
product: OC/[CH:1]=[N:2]/C(F)SCC[NH2:3]
bonds: broken C1-H4, N2-N3; formed N3-H4
reaction energy: -40 ± 3 kJ/mol
barrier: 293 ± 3 kJ/mol

reactant: OCCN1NC[CH2:1][S:2][CH:3]1[F:4]
product: OCCN(NC[CH2:1][F:4])[CH:3]=[S:2]
bonds: broken C1-S2, C3-F4; formed C1-F4
reaction energy: +21 ± 3 kJ/mol
barrier: 323 ± 3 kJ/mol

reactant: OCC[N:1]1N[CH2:2]CSC1F
product: OCC[NH+:1]1N[CH-:2]CSC1F
bonds: broken C2-H3; formed N1-H3
reaction energy: +332 ± 3 kJ/mol
barrier: 337 ± 3 kJ/mol

reactant: OCCN1N[CH2:1][CH2:2][S:3]C1F
product: OCCN(N[CH:1]=[CH2:2])C(F)[SH:3]
bonds: broken C1-H4, C2-S3; formed S3-H4
reaction energy: +79 ± 3 kJ/mol
barrier: 356 ± 9 kJ/mol

reactant: OCCN1C(F)S[CH2:3][CH2:2][NH:1]1
product: OCCN(C(F)S[CH3:3])[N:1]=[CH2:2]
bonds: broken N1-H4, C2-C3; formed C3-H4
reaction energy: +53 ± 3 kJ/mol
barrier: 417 ± 9 kJ/mol

reactant: FC1SCCNN1[CH2:3][CH2:2][OH:1]
product: FC1SCCNN1[CH3:3].[O:1]=[CH2:2]
bonds: broken O1-H4, C2-C3; formed C3-H4
reaction energy: +92 ± 3 kJ/mol
barrier: 448 ± 3 kJ/mol

reactant: CC[C@@H]1[C@@](C)(CC)[C@:1]1([CH3:2])[F:3]
product: CC[C@@H]1[C@@](C)(CC)[C:1]1=[CH2:2].[FH:3]
bonds: broken C1-F3, C2-H4; formed F3-H4
reaction energy: +99 ± 3 kJ/mol
barrier: 273 ± 3 kJ/mol

reactant: CC[C@H:1]1[C@@](C)(F)[C@:2]1(C)[CH2:3]C
product: CC[CH2:1]C(C)(F)/[C:2](C)=[CH:3]/C
bonds: broken C1-C2, C3-H4; formed C1-H4
reaction energy: -42 ± 3 kJ/mol
barrier: 302 ± 3 kJ/mol

reactant: CC[C@]1(C)[C@@H:1](CC)[C@:2]1(F)[CH3:3]
product: CCC(C)([CH2:1]CC)[C:2](F)=[CH2:3]
bonds: broken C1-C2, C3-H4; formed C1-H4
reaction energy: -17 ± 3 kJ/mol
barrier: 407 ± 3 kJ/mol